Ring opening: 15 computed examples (gas phase, electronic energies; from a machine-learned potential)

reaction energy, barrier in eV
CN[C@@]1(C)C=C[C@]1(Br)C#N | CN/C(C)=C/C=C(\Br)C#N | -0.84 ± 0.03 | 0.90 ± 0.03
CC1=NP2CPC(=N2)C1 | C=[PH]=C1CC(C)=NP=N1 | 0.90 ± 0.03 | 2.00 ± 0.10
COC1=C=NC(C)C=C1Cl | C/C=C\C(Cl)=C(/C#N)OC | -1.87 ± 0.03 | 0.42 ± 0.09
CC1=CC2(N=NO2)S1 | CC1=C/C(=N\N=O)S1 | -0.16 ± 0.02 | 1.09 ± 0.03
CC1=CCC1(C)CCl | C=C/C(C)=C(/C)CCl | -0.22 ± 0.02 | 1.58 ± 0.03
BrCC1C=CS1 | S=C/C=C/CBr | -0.14 ± 0.02 | 1.14 ± 0.02
CC(=O)C1=C(C#N)CN1O | C=C(C#N)/C(=N/O)C(C)=O | -0.79 ± 0.03 | 0.90 ± 0.03
CC1=CCC1(C)CCl | C=C/C(C)=C(\C)CCl | -0.23 ± 0.02 | 1.75 ± 0.02
O=C[C@@]1(F)C2=C[C@H]21 | O=CC(F)=C1C=C1 | -0.92 ± 0.02 | 1.71 ± 0.02
O=C1C(CCl)=NN1F | O=C=C(CCl)/N=N/F | -0.60 ± 0.02 | 0.46 ± 0.02
CC1(C2CC2)C=CO1 | C/C(=C/C=O)C1CC1 | -1.01 ± 0.01 | 1.12 ± 0.02
S=COC12CCC1=CN2 | N=CC1=C(OC=S)CC1 | -1.55 ± 0.03 | 1.03 ± 0.03
CCC1=C=CNC(C)O1 | C/C=[NH+]\C=C=C([O-])CC | 0.49 ± 0.03 | 0.96 ± 0.03
S=C1SN2CC1N2 | S=C([S-])C1CN=[NH+]1 | 0.61 ± 0.02 | 0.87 ± 0.02
C#CN(O)C1=N[C@@](S)(Br)[C@H]1Cl | C#CN(O)C(=C\Cl)/N=C(/S)Br | -0.12 ± 0.03 | 1.26 ± 0.03